Computed barriers and reaction energies (gas phase, electronic energies; products apart; closed-shell steps only; from a machine-learned potential)

reactant: C[PH:1][CH:2](N)[F:3]
product: C[PH:1](=[CH:2]N)[F:3]
bonds: broken C2-F3; formed P1-F3
barrier: 35.6 ± 0.4 kcal/mol
reaction energy: +5.1 ± 0.4 kcal/mol

reactant: N[CH:3]([PH:2][CH3:1])[F:4]
product: N[CH:3]([CH3:1])[PH:2][F:4]
bonds: broken C1-P2, C3-F4; formed C1-C3, P2-F4
barrier: 40.2 ± 0.4 kcal/mol
reaction energy: -14.4 ± 0.3 kcal/mol

reactant: C[PH:1][CH:2](N)[F:3]
product: C/[P:1]=[CH:2]\N.[FH:3]
bonds: broken P1-H4, C2-F3; formed F3-H4
barrier: 40.6 ± 0.3 kcal/mol
reaction energy: +10.1 ± 0.3 kcal/mol

reactant: CP[CH:1]([NH2:2])[F:3]
product: CP[CH:1]=[NH:2].[FH:3]
bonds: broken C1-F3, N2-H4; formed F3-H4
barrier: 42.7 ± 0.4 kcal/mol
reaction energy: +15.8 ± 0.4 kcal/mol

reactant: C[PH:1][CH:2](F)[NH2:3]
product: C/[P:1]=[CH:2]/F.[NH3:3]
bonds: broken P1-H4, C2-N3; formed N3-H4
barrier: 56.9 ± 0.3 kcal/mol
reaction energy: +24.5 ± 0.3 kcal/mol

reactant: C[PH:1][CH:2](F)[NH2:3]
product: C/[P:1]=[CH:2]\F.[NH3:3]
bonds: broken P1-H4, C2-N3; formed N3-H4
barrier: 57.6 ± 0.3 kcal/mol
reaction energy: +22.7 ± 0.3 kcal/mol

reactant: CC[C@](C)(O)[C@@:1](C)([NH2:2])[O:3]CP
product: CCC(C)(O)[C:1](C)=[NH:2].PC[OH:3]
bonds: broken C1-O3, N2-H4; formed O3-H4
barrier: 47.6 ± 0.8 kcal/mol
reaction energy: +15.3 ± 0.8 kcal/mol

reactant: CC[C@](C)(O)[C@@:1](C)([NH2:2])[O:3][CH2:4]P
product: CCC(C)(O)[C:1](C)=[O:3].P[CH2:4][NH2:2]
bonds: broken C1-N2, O3-C4; formed N2-C4
barrier: 76.6 ± 0.8 kcal/mol
reaction energy: +4.9 ± 0.8 kcal/mol

reactant: C[C@](N)(OCP)[C@:2](C)([CH2:1]C)[OH:3]
product: CC(N)(OCP)[C:2](C)=[O:3].C[CH3:1]
bonds: broken C1-C2, O3-H4; formed C1-H4
barrier: 88.1 ± 0.8 kcal/mol
reaction energy: +12.9 ± 0.8 kcal/mol

reactant: C[C@](N)(OCP)[C@@:2](O)([CH2:1]C)[CH3:3]
product: CC(N)(OCP)/[C:2](O)=[CH:1]/C.[CH4:3]
bonds: broken C1-H4, C2-C3; formed C3-H4
barrier: 118.0 ± 0.8 kcal/mol
reaction energy: +21.3 ± 0.8 kcal/mol

reactant: C[C@@H:1]1C[C@@:2]1(OC/C=N\O)[NH2:3]
product: C[CH2:1]C[C:2](OC/C=N\O)=[NH:3]
bonds: broken C1-C2, N3-H4; formed C1-H4
barrier: 59.1 ± 2.1 kcal/mol
reaction energy: -22.6 ± 0.7 kcal/mol

reactant: C[C@@H]1[CH2:1][C@@:2]1(OC/C=N\O)[NH2:3]
product: CC([CH3:1])[C:2](OC/C=N\O)=[NH:3]
bonds: broken C1-C2, N3-H4; formed C1-H4
barrier: 60.5 ± 0.8 kcal/mol
reaction energy: -22.5 ± 0.7 kcal/mol

reactant: C[C@@H]1C[C@:1]1([NH2:2])[O:3]C/C=N\O
product: CC1C[C:1]1=[NH:2].O/N=C\C[OH:3]
bonds: broken C1-O3, N2-H4; formed O3-H4
barrier: 65.2 ± 0.7 kcal/mol
reaction energy: +27.8 ± 0.7 kcal/mol